Easiest reactions found, calculated (electronic energies, gas phase; relative to the pair in contact; products in contact; machine-learned potential, ±0.5 kcal/mol)

{"reactant": "C=CC=C.C[O-]", "reactions_kcal_mol": [{"product": "CO.[CH-]=CC=C", "reaction_energy": 10, "barrier": 10, "type": "hydrogen transfer between molecules"}, {"product": "C=[C-]C=C.CO", "reaction_energy": 10, "barrier": 11, "type": "hydrogen transfer between molecules"}, {"product": "C=CC(C)C[O-]", "reaction_energy": -19, "barrier": 23, "type": "addition"}, {"product": "C=COC.[CH-]=C", "reaction_energy": 37, "barrier": 55, "type": "substitution at carbon"}]}